Computed reactions and barriers (gas phase, electronic energies; products apart; closed-shell steps only)

C=C(CC)COC(=[O:1])[NH:2]N[SiH3] → C=C(CC)CO/C([OH:1])=[N:2]\N[SiH3] ([1,3] hydrogen shift): broken N2–H3; formed O1–H3; Ea = 51 ± 1 kcal/mol, ΔE = +19 ± 1 kcal/mol

C=C(CC)C[O:1][C:2](=O)[NH:3]N[SiH3] → C=C(CC)C[OH:1].O=[C:2]=[N:3]N[SiH3] (fragmentation): broken O1–C2, N3–H4; formed O1–H4; Ea = 57 ± 1 kcal/mol, ΔE = +34 ± 1 kcal/mol

C=C(CC)[CH2:1][O:2]C(=O)NN[SiH3:3] → C=C(CC)[CH3:1].O=C1NN[SiH2:3][O:2]1 (fragmentation): broken C1–O2, Si3–H4; formed C1–H4, O2–Si3; Ea = 73 ± 1 kcal/mol, ΔE = -26 ± 1 kcal/mol

C[CH2:2]C(CO[C:3](NN[SiH3])=[O:4])=[CH2:1] → C[CH:2]=C1CO[CH:3](NN[SiH3])[O:4][CH2:1]1 (rearrangement): broken C2–H5; formed C1–O4, C3–H5; Ea = 86 ± 1 kcal/mol, ΔE = +27 ± 1 kcal/mol

C=C(C)C(=[S:1])[O:2][NH2:3] → C=C(C)C([S:1][NH2:3])=[O:2] ([1,3] shift of a group): broken O2–N3; formed S1–N3; Ea = 40 ± 2 kcal/mol, ΔE = -38 ± 1 kcal/mol

CC(=[CH2:1])[C:2](=S)[O:3][NH2:4] → CC([CH3:1])=[C:2]=S.[O:3]=[NH:4] (fragmentation): broken C2–O3, N4–H5; formed C1–H5; Ea = 66 ± 1 kcal/mol, ΔE = +42 ± 1 kcal/mol